Dissociation, calculated (gas phase, no zero-point energy; products in contact; machine-learned potential)

(reaction energy, barrier; kJ/mol)
- C[CH+]CCO → C=CC.C=[OH+]: 34 ± 1, 76 ± 1
- CC/C(N)=C(/Cl)NP → CCC(N)=C=[NH+]P.[Cl-]: 134 ± 2, 155 ± 2
- CC[C@@]1([SiH2]P)N[C@]1(N)Cl → CCC1([SiH2]P)NC1=[NH2+].[Cl-]: 53 ± 3, 97 ± 3
- C=[O+]Cc1ccc(F)cc1 → C=O.[CH2+]c1ccc(F)cc1: 23 ± 3, 26 ± 3
- CSC(C=O)N=O → C[S-].O=CC=[N+]=O: 152 ± 9, 167 ± 9
- NC(=O)OON=S → NC(=O)[O-].O=[N+]=S: -30 ± 9, 44 ± 2